Computed reactions, easiest found (gas phase, no zero-point energy; products apart; closed-shell steps only; from a machine-learned potential, ±2 kJ/mol)

From C=CN(CF)[C@](O)([SiH3])[C@@H](C)S
* C[C@@H](S)[C@@]1(O)[SiH2]CCN1CF, activation energy 188 kJ/mol   ΔE = -97 kJ/mol
* C/C=N\CF.CC(S)C(=O)[SiH3], activation energy 208 kJ/mol   ΔE = 35 kJ/mol
* C[C@@H](S)[C@]1([SiH3])OCCN1CF, activation energy 304 kJ/mol   ΔE = -34 kJ/mol
* C=CN(CF)C(O)[SiH3].CC=S, activation energy 326 kJ/mol   ΔE = 90 kJ/mol

From CC1NCCO1
* C/C=N/CCO, activation energy 245 kJ/mol   ΔE = 23 kJ/mol
* C=CNCCO, activation energy 248 kJ/mol   ΔE = 47 kJ/mol
* C/C=N\CCO, activation energy 255 kJ/mol   ΔE = 34 kJ/mol
* C=COCCN, activation energy 309 kJ/mol   ΔE = 63 kJ/mol
* CC1[NH2+]C[CH-]O1, activation energy 350 kJ/mol   ΔE = 310 kJ/mol  (hydrogen shift)
* C=CNC(C)O, activation energy 358 kJ/mol   ΔE = 12 kJ/mol
* C.C1=NCCO1, activation energy 393 kJ/mol   ΔE = 33 kJ/mol  (loss of methane)
* C=NC(C)OC, activation energy 455 kJ/mol   ΔE = 68 kJ/mol

From C=C=C/C(O)=C(\C)F
* C=C1C=C(O)C1(C)F, activation energy 142 kJ/mol   ΔE = -30 kJ/mol  (ring closure (ring of 4))
* C=C/C=C(/O)C(=C)F, activation energy 149 kJ/mol   ΔE = -48 kJ/mol  ([1,5] hydrogen shift)
* C#C/C=C(/O)C(C)F, activation energy 229 kJ/mol   ΔE = -7 kJ/mol  ([1,5] hydrogen shift)
* C=C(F)C1(O)C=C1C, activation energy 234 kJ/mol   ΔE = 71 kJ/mol